Calculated relative energies of isomers, kcal/mol (gas phase, electronic energies; best shapes found; ±0.6 kcal/mol)

O=C(OCCO)OCc1cccs1 < OC1(OCc2cccs2)OCCO1 < O=C(O/C=C\C=C/C=S)OCCO
0, 12, 33

---

CN1CNNC1(C)C < C=NNC(C)(C)NC < CN(C)C(C)(C)N=N < C=C(C)NNCNC < CN1[CH-]N[NH2+]C1(C)C
0, 4, 12, 14, 75